Easiest reactions found, calculated (gas phase, no zero-point energy; reactants and products apart; ±0.6 kcal/mol)

reaction, reaction energy, barrier (kcal/mol)
C=CC12C=C1C2.N[C@@H](F)[C@@H]1NO1 -> C=CC1=C[C@@H](N[C@@H](F)[C@@H]2NO2)C1 | -67.3 | 32.2
CC1=C(F)NSC1Cl -> C/C(=C/SCl)C(=N)F | -7.5 | 17.9
CC1=C(F)NSC1Cl -> CC1=C(F)N=[SH]C1Cl | 31.4 | 60.8
CC1=C(F)NSC1Cl -> Cc1c(F)nsc1Cl.[H][H] | 6.8 | 68.1
CC(=O)NC(CC(=O)O)OC(C)=O -> CC(=O)NC(O)CC(=O)OC(C)=O | 8.8 | 54.3
CC(=O)NC(CC(=O)O)OC(C)=O -> C.CC(=O)OC(CC(=O)O)N=C=O | 14.6 | 86.2
FC/C(C#CS)=C/Cl -> FC/C(C=C=S)=C/Cl | -14.6 | 43.1
FC/C(C#CS)=C/Cl -> FCC(S)=C=C=CCl | 10.7 | 87.8